Easiest reactions found, calculated (gas phase, no zero-point energy; products apart; from a machine-learned potential)

OC(Cl)=C=S
- [O-]C(Cl)=C=[SH+]: activation energy 171 ± 9 kJ/mol   ΔE = 56 ± 1 kJ/mol
- O=C(Cl)C=S: activation energy 207 ± 8 kJ/mol   ΔE = -104 ± 1 kJ/mol
- Cl.O=C=C=S: activation energy 228 ± 9 kJ/mol   ΔE = 74 ± 9 kJ/mol
- OC#CSCl: activation energy 248 ± 9 kJ/mol   ΔE = 62 ± 2 kJ/mol
- OSC#CCl: activation energy 320 ± 1 kJ/mol   ΔE = 88 ± 2 kJ/mol